Calculated reactions, lowest barriers found (gas phase, electronic energies; products in contact; ±0.03 eV)

reaction, barrier, reaction energy (eV)
C=CC(=S)OC(N)NN >> C=CC([O-])=S.N/C=[NH+]/N  0.19  +0.10
C=CC(=S)OC(N)NN >> NC1N[NH2+]CC=C([S-])O1  1.69  +1.42
C=CC(=S)OC(N)NN >> C/C=C(/[S-])O/C(N)=[NH+]/N  2.38  +0.13